Loss of hydrogen sulfide, calculated reaction energy and barrier (electronic energies, gas phase; reactants and products apart; closed-shell steps only; from a machine-learned potential)

(reaction energy, barrier; eV)
OCS.c1cc[nH]c1 | C1=CN=CC1.C=O.S | 1.43 ± 0.02 | 2.08 ± 0.02
C[C@@H](S)C[C@@H](C)Cl | C/C=C\C(C)Cl.S | 0.99 ± 0.02 | 3.14 ± 0.02
OB(O)CS | OB1CO1.S | 2.45 ± 0.02 | 3.89 ± 0.02
CCCS.CS | C=CC.CS.S | 0.89 ± 0.02 | 3.49 ± 0.09
CC(=O)C/N=C(\O)S | CC(=O)CN=C=O.S | 0.04 ± 0.02 | 2.17 ± 0.02
CSCS | C=[S+][CH2-].S | 2.32 ± 0.01 | 2.84 ± 0.01